Loss of acetic acid: 10 computed examples (electronic energies, gas phase; products apart; closed-shell steps only; from a machine-learned potential, ±0.6 kcal/mol)

(barrier, reaction energy; kcal/mol)
C=CCC(Br)CCOC(C)=O | C=CCC(Br)C=C.CC(=O)O | 52 | +16
CC(=O)CCCC(Br)OC(C)=O | CC(=O)CC/C=C/Br.CC(=O)O | 57 | +17
CC(=O)OC(Br)CC[SiH3] | CC(=O)O.[SiH3]C/C=C/Br | 57 | +16
CC(=O)OCCC(Br)C#N | C=CC(Br)C#N.CC(=O)O | 53 | +17
CC(=O)OCCC(O)Br | C=CC(O)Br.CC(=O)O | 53 | +17
C=CCCC(C=C)OC(C)=O | C=C=CCCC=C.CC(=O)O | 62 | +26
CC(=O)OC(Br)CC[SiH3] | CC(=O)O.[SiH3]C/C=C\Br | 57 | +15
CCC(Br)OC(C)=O | C/C=C/Br.CC(=O)O | 58 | +17
CC(=O)OCCCBr | C=CCBr.CC(=O)O | 54 | +16
CC(=O)CCCC(Br)OC(C)=O | CC(=O)CC/C=C\Br.CC(=O)O | 57 | +16